[R]C=CCCl with formic acid (addition): calculated barriers against R (gas phase, no zero-point energy; relative to separate molecules; lowest routes found; ±3 kJ/mol)

R = trifluoromethoxy: FC(F)(F)O/C=C/CCl.O=CO → O=COC(CCCl)OC(F)(F)F

barrier, kJ/mol
CC(=O)N/C=C/CCl.O=CO → CC(=O)NC(CCCl)OC=O: 123
O=CO.OCC/C=C/CCl → O=COC(CCO)CCCl: 132
NC/C=C/CCl.O=CO → NCC(CCCl)OC=O: 136
C/C=C/CCl.O=CO → CC(CCCl)OC=O: 139
O=CO.OB(O)/C=C/CCl → O=COC(CCCl)B(O)O: 142
ClC/C=C/c1cccs1.O=CO → O=COC(CCCl)c1cccs1: 144
FC(F)(F)O/C=C/CCl.O=CO → O=COC(CCCl)OC(F)(F)F: 144
CC(C)(C)/C=C/CCl.O=CO → CC(C)(C)C(CCCl)OC=O: 146
FC/C=C/CCl.O=CO → O=COC(CF)CCCl: 147
C=CCCl.O=CO → O=COCCCCl: 155
C[Si](C)(C)/C=C/CCl.O=CO → C[Si](C)(C)C(CCCl)OC=O: 156
ClC/C=C/C1CO1.O=CO → O=CO[C@@H](CCCl)[C@H]1CO1: 157
N#CC/C=C/CCl.O=CO → N#CCC(CCCl)OC=O: 164
COC(=O)/C=C/CCl.O=CO → COC(=O)C(CCCl)OC=O: 170